Calculated reactions, lowest barriers found (gas phase, electronic energies; reactants and products apart; from a machine-learned potential)

OCC(Br)C[SiH3]
→ C=CCO.[SiH3]Br: Ea = 42 ± 1 kcal/mol, energy change 1 ± 1 kcal/mol
→ BrC1CO[SiH2]C1.[H][H]: Ea = 42 ± 1 kcal/mol, energy change -9 ± 1 kcal/mol
→ Br.OC/C=C/[SiH3]: Ea = 48 ± 1 kcal/mol, energy change 22 ± 1 kcal/mol
→ Br.O/C=C/C[SiH3]: Ea = 51 ± 1 kcal/mol, energy change 19 ± 1 kcal/mol
→ OC(C[SiH3])CBr: Ea = 56 ± 1 kcal/mol, energy change -1 ± 1 kcal/mol
→ CC(Br)CO[SiH3]: Ea = 63 ± 1 kcal/mol, energy change -23 ± 1 kcal/mol
→ C=C(Br)C[SiH3].O: Ea = 75 ± 1 kcal/mol, energy change 13 ± 1 kcal/mol
→ C=O.[SiH3]CCBr: Ea = 98 ± 1 kcal/mol, energy change 21 ± 1 kcal/mol

C#C/C(Cl)=C(/S)C=O
→ SC1=COC=C=C1Cl: Ea = 31 ± 1 kcal/mol, energy change 19 ± 1 kcal/mol
→ S[C@@]12O[C@@H]1C=C=C2Cl: Ea = 77 ± 2 kcal/mol, energy change 62 ± 2 kcal/mol
→ O=C1C=C=C(Cl)C1S: Ea = 80 ± 2 kcal/mol, energy change 28 ± 1 kcal/mol

CC1=CCC(C=O)=C=C1
→ C=C/C(C)=C\C#CC=O: Ea = 27 ± 1 kcal/mol, energy change -6 ± 1 kcal/mol
→ CC1=CCC(=C=O)C=C1: Ea = 37 ± 1 kcal/mol, energy change -39 ± 1 kcal/mol
→ CC1=CC#CCC1C=O: Ea = 54 ± 1 kcal/mol, energy change 20 ± 1 kcal/mol
→ CC1=CC2=C(CC1)C2=O: Ea = 58 ± 1 kcal/mol, energy change -9 ± 1 kcal/mol

CC(=O)O.CP(C)CC(=O)Cl
→ CC(=O)OC(O)(Cl)CP(C)C: Ea = 19 ± 1 kcal/mol, energy change 2 ± 1 kcal/mol
→ C=C(O)OC(O)(Cl)CP(C)C: Ea = 46 ± 1 kcal/mol, energy change 27 ± 1 kcal/mol